[1,3] shift of a group: 15 computed examples (gas phase, no zero-point energy; closed-shell steps only)

(barrier, reaction energy; kJ/mol)
CCCN=C=C=NO/C=C\N | CCC/N=C(\C#N)O/C=C\N | 26 ± 3 | -323 ± 3
CC(=S)C(=S)OCN | CC(=S)C(=O)SCN | 99 ± 3 | -37 ± 2
CC1(N)CN=CO1 | CC1(N)CN1C=O | 143 ± 2 | 89 ± 2
N#COC1CCO1 | O=C=NC1CCO1 | 151 ± 2 | -93 ± 2
O=C(F)CB(O)O | C=C(F)OB(O)O | 159 ± 2 | 0 ± 2
C[C@@H]1C[C@](F)(N=S)O1 | CC1CC(F)=NSO1 | 171 ± 9 | -130 ± 9
COC1=NC(F)CC1 | COC1(F)CCC=N1 | 213 ± 2 | 18 ± 2
C=C(C=O)N=N | C=C=NNC=O | 215 ± 2 | -12 ± 2
O=C(F)C#CC1=CC1 | O=C(F)C1=C=C=CC1 | 283 ± 2 | 89 ± 2
FC1=CCOC1 | C=CC1(F)CO1 | 294 ± 9 | 49 ± 2
C=C=C(Br)N(C)CC | C=C(CC)/C(Br)=N/C | 300 ± 2 | -136 ± 2
C=C=CO[C@@H](F)[C@H](C)CO | C=C(C=O)[C@@H](F)[C@H](C)CO | 308 ± 3 | -124 ± 3
CCN(/C(N)=N/C)C(C)F | CC/N=C(\N)N(C)C(C)F | 316 ± 3 | -1 ± 3
O=C(F)CCl | C=C(F)OCl | 318 ± 9 | 271 ± 1
CP(CBr)N=C=O | C/P=N\C(=O)CBr | 337 ± 2 | 100 ± 2